Calculated reactions (gas phase, electronic energies; ±3 kJ/mol)

reaction, barrier (kJ/mol)
C[C@H]1[C@H](F)[C@H](C)O[C@H]1O>>C[C@H](O)[C@@H](F)[C@H](C)C=O,184
C[C@H]1[C@H](F)[C@H](C)O[C@H]1O>>CC[C@H](F)[C@H](C)OC=O,351